Lowest calculated barriers found (gas phase, no zero-point energy; reactants and products apart)

# C#CCOC=N.S=C1COC1=S

| product | barrier (kcal/mol) | reaction energy (kcal/mol) | kind |
|---|---|---|---|
| N=COC=C=CC1(S)COC1=S | 17.9 ± 0.8 | -25.7 ± 0.8 | addition |
| N=COC=C=CSC1OCC1=S | 25.8 ± 0.8 | -8.6 ± 0.8 | addition |
| N=COCC1=COCC(=S)C1=S | 41.6 ± 0.9 | -58.9 ± 0.8 |  |

* * *

# C=C(S)[C@]1(F)C[C@@]1(C)P

| product | barrier (kcal/mol) | reaction energy (kcal/mol) | kind |
|---|---|---|---|
| C=C1SC1(F)C(C)(C)P | 53.8 ± 0.6 | -3.4 ± 0.6 |  |
| C=C(S)C(C)(F)C(C)=P | 65.9 ± 2.1 | -11.0 ± 0.6 |  |

* * *

# C[C@H]1ON2C[C@]12C

| product | barrier (kcal/mol) | reaction energy (kcal/mol) | kind |
|---|---|---|---|
| CC1=NC1.CC=O | 35.8 ± 2.1 | -18.4 ± 0.5 | retro-[2+2] cycloaddition |
| C=CC1(C)CN1O | 61.0 ± 0.5 | -3.9 ± 0.5 |  |

* * *

# C=C[C@H](O)[C@@H](C=C)SS

| product | barrier (kcal/mol) | reaction energy (kcal/mol) | kind |
|---|---|---|---|
| O/C=C\CC/C=C/SS | 34.9 ± 0.6 | -2.0 ± 0.6 | [3,3] sigmatropic shift |
| C/C=C\O.C=C=CSS | 66.3 ± 0.6 | 33.3 ± 0.6 |  |
| C=CC(=S)C(O)C=C.S | 69.1 ± 0.6 | 18.2 ± 0.6 | loss of hydrogen sulfide |